Computed reactions, easiest found (gas phase, electronic energies; products apart)

product, reaction energy, barrier (kcal/mol)

Reactions of N[C@H]1O[C@@H]1S
NC(S)C=O	-18 ± 1	24 ± 1
NC(O)C=S	-13 ± 1	35 ± 1
NC(=O)CS	-40 ± 1	55 ± 2
N=CC(O)S	-14 ± 1	60 ± 1

* * *

Reactions of CS[C@H]1O[C@@H]1C1CC1
CSC(C=O)C1CC1	-20 ± 1	50 ± 1
CSCC(=O)C1CC1	-28 ± 1	56 ± 2
CSC(O)C=C1CC1	0 ± 1	72 ± 1

* * *

Reactions of CN(C)[C@H]1O[C@H]1CF
CN(C)CC(=O)CF	-19 ± 1	36 ± 1
C=CO[C]N(C)C.F	19 ± 1	44 ± 1
CN(C)/C=C(/O)CF	-10 ± 1	59 ± 1
CN(C)C(C=O)CF	-16 ± 1	60 ± 2
CN(C)C(O)/C=C\F	-9 ± 1	70 ± 1

* * *

Reactions of CS[C@H]1O[C@@H]1S
CSC(O)C=S	-16 ± 1	37 ± 1

* * *

Reactions of ClC[C@H]1O[C@H]1c1cccs1
O=C(CCl)Cc1cccs1	-23 ± 1	48 ± 2
Cl/C=C/O/C=C1\CC=CS1	19 ± 1	56 ± 1
O=C(CCCl)c1cccs1	-29 ± 1	64 ± 2
OC(/C=C/Cl)c1cccs1	-8 ± 1	65 ± 1
Cl[C@@H]1[C@H]2O[C@H]2[C@@]12C=CCS2	30 ± 1	83 ± 1
ClC[C@@H]1C=C2C=C[C@@H](O1)S2	53 ± 1	85 ± 1

* * *

Reactions of CC#C[C@H]1O[C@H]1C(=O)O
CC1=C=COC=C(O)O1	31 ± 1	45 ± 1
CC1=C=CC(C(=O)O)O1	11 ± 1	61 ± 1

* * *

Reactions of N#C[C@H]1O[C@@H]1[SiH3]
N#C[CH-]/[O+]=C\[SiH3]	34 ± 1	47 ± 1
N#C/C=C/O[SiH3]	-44 ± 1	51 ± 2
N#CC(=O)C[SiH3]	-28 ± 1	61 ± 2
N#CC(O)C=[SiH2]	3 ± 1	64 ± 1
C=[SiH2].N#CC=O	24 ± 1	66 ± 1

* * *

Reactions of CC(=O)N[C@H]1O[C@@H]1c1ccc(C)cc1
CC(=O)NC(=O)Cc1ccc(C)cc1	-33 ± 1	52 ± 2
CC(=O)/N=C\C(O)c1ccc(C)cc1	-5 ± 1	54 ± 1
CC(=O)NCC(=O)c1ccc(C)cc1	-28 ± 1	58 ± 1